[R]CS(=O)(=O)Cl with silane: calculated barriers for 5 substituents R (gas phase, electronic energies; reactants and products apart; closed-shell steps only; lowest routes found; from a machine-learned potential, ±0.6 kcal/mol)

R = chloromethyl: O=S(=O)(Cl)CCCl.[SiH4] → O=S(O)CCCl.[SiH3]Cl

R,barrier relative to R = H / kcal/mol,reaction energy / kcal/mol
acetoxy,-0.4,-30.3
H,0.0,-28.8
4-pyridyl,0.4,-30.0
acetyl,1.1,-35.6
chloromethyl,2.2,-31.2
(R = H: 77.6 kcal/mol)